Calculated reactions, lowest barriers found (gas phase, no zero-point energy; reactants and products apart; closed-shell steps only; from a machine-learned potential)

From Cc1ccc(CC(C#N)C(C)C)cc1
1. C=C1C=CC(C)=CC1N=C=CC(C)C; Ea = 70.3 ± 1.0 kcal/mol, ΔE +61.4 ± 1.0 kcal/mol  ([3,3] sigmatropic shift)

From C[C@@]12NN1[C@]2(Br)/C=C/N
1. CC(=N)/N=C(Br)/C=C/N; Ea = 22.5 ± 0.6 kcal/mol, ΔE -64.4 ± 0.6 kcal/mol
2. C[C]N/N=C(Br)\C=C\N; Ea = 46.4 ± 0.7 kcal/mol, ΔE +0.5 ± 0.6 kcal/mol
3. CC1(/C(Br)=C/C=N)NN1; Ea = 47.4 ± 0.7 kcal/mol, ΔE -21.8 ± 0.6 kcal/mol
4. CC#N.N=C(Br)/C=C/N; Ea = 51.3 ± 0.6 kcal/mol, ΔE -58.1 ± 0.6 kcal/mol

From N#CC(Cc1ccncc1)c1cccs1
1. N#C[C@@H]1CC2=C[C@@H]3N=C[C@H]2[C@H]2C=CS[C@@]132; Ea = 88.6 ± 1.1 kcal/mol, ΔE +76.7 ± 1.1 kcal/mol

From CSCCN=S.S=C(Cl)C1CS1
1. CSC/C=N/SS[C@@H](Cl)[C@@H]1CS1; Ea = 7.6 ± 2.2 kcal/mol, ΔE -44.9 ± 2.2 kcal/mol  (addition)
2. CSCCN([S-])/[S+]=C(/Cl)C1CS1; Ea = 9.6 ± 2.2 kcal/mol, ΔE +1.8 ± 2.2 kcal/mol  (addition)
3. CSCCNSS/C(Cl)=C1\CS1; Ea = 16.6 ± 2.2 kcal/mol, ΔE -33.0 ± 2.2 kcal/mol  (addition)

From CC#CC(O)(O)C#N
1. CC#CC(=O)C#N.O; Ea = 46.0 ± 0.6 kcal/mol, ΔE +5.6 ± 0.6 kcal/mol  (loss of water)
2. CC#CC(=O)O.[C-]#[NH+]; Ea = 47.5 ± 0.6 kcal/mol, ΔE +9.6 ± 0.6 kcal/mol
3. C=C=C1C(=N)C1(O)O; Ea = 68.1 ± 0.6 kcal/mol, ΔE +42.5 ± 0.6 kcal/mol
4. C#CC.N#CC(=O)O; Ea = 68.7 ± 0.6 kcal/mol, ΔE +0.1 ± 0.6 kcal/mol

From C=C(C)C(C#N)CN
1. C=N.CC(C)=CC#N; Ea = 46.9 ± 0.6 kcal/mol, ΔE +18.1 ± 0.6 kcal/mol
2. C=C(C)C=C=N.C=N; Ea = 59.5 ± 0.6 kcal/mol, ΔE +45.5 ± 0.6 kcal/mol
3. C=C(C)C1CNC1=N; Ea = 89.7 ± 0.6 kcal/mol, ΔE +14.0 ± 0.6 kcal/mol
4. C=C1CN[C]C1CN; Ea = 92.3 ± 2.1 kcal/mol, ΔE +40.9 ± 0.6 kcal/mol

From CCNC1=CC(C(N)=S)C1
1. C=C(/C=C/C(N)=S)NCC; Ea = 33.1 ± 0.7 kcal/mol, ΔE -6.5 ± 0.7 kcal/mol  (ring opening)
2. CC[NH+]=C1CC(C(=N)[S-])C1; Ea = 36.5 ± 0.7 kcal/mol, ΔE +29.2 ± 0.7 kcal/mol  ([1,4] hydrogen shift)
3. CCNC1C=CC1.N=C=S; Ea = 74.2 ± 0.8 kcal/mol, ΔE +29.0 ± 0.7 kcal/mol
4. CCN=C=CC(C)C(N)=S; Ea = 92.2 ± 0.7 kcal/mol, ΔE +0.4 ± 0.7 kcal/mol

From C#CC1(C(=O)O)CCC1=O
1. O=C1C=C=C(C(=O)O)CC1; Ea = 40.8 ± 0.4 kcal/mol, ΔE -3.4 ± 0.4 kcal/mol  ([1,3] shift of a group)
2. C=C=C1CCC1=O.O=C=O; Ea = 41.0 ± 0.4 kcal/mol, ΔE -10.1 ± 0.4 kcal/mol  (loss of carbon dioxide)
3. C#CC(=C=O)C(=O)O.C=C; Ea = 48.7 ± 0.4 kcal/mol, ΔE +22.7 ± 0.4 kcal/mol  (retro-[2+2] cycloaddition)
4. C#CC1CCC1=O.O=C=O; Ea = 71.8 ± 0.4 kcal/mol, ΔE -6.9 ± 0.4 kcal/mol  (loss of carbon dioxide)

From CBC.O=[N+]([O-])OCF
1. CB(C)OCF.O=[NH+][O-]; Ea = 23.8 ± 0.7 kcal/mol, ΔE -68.7 ± 0.6 kcal/mol
2. CB(C)O[NH+]([O-])OCF; Ea = 27.1 ± 0.6 kcal/mol, ΔE -35.3 ± 0.6 kcal/mol  (addition)
3. CBO[N+](C)([O-])OCF; Ea = 40.1 ± 0.7 kcal/mol, ΔE -28.6 ± 0.6 kcal/mol
4. C=[O+][BH-](C)C.O=[N+]([O-])F; Ea = 51.4 ± 0.6 kcal/mol, ΔE +17.9 ± 0.6 kcal/mol

From C=C=NC(=O)Cl.CC1CP1NN
1. C=C=NC(=O)N(N)P1CC1C.Cl; Ea = 10.1 ± 0.8 kcal/mol, ΔE -18.7 ± 0.8 kcal/mol
2. C=C(CC1CP1NN)/N=C(\O)Cl; Ea = 42.1 ± 0.8 kcal/mol, ΔE -25.1 ± 0.8 kcal/mol  (addition)

From C/C=C(\[SiH2]C(C)=O)C(=N)O
1. C=C[C@@]1(C(=N)O)[SiH2][C@@]1(C)O; Ea = 44.8 ± 0.7 kcal/mol, ΔE +31.6 ± 0.7 kcal/mol
2. C[C@@H]1O[C@@]2(C)NC(O)=C1[SiH2]2; Ea = 55.7 ± 0.7 kcal/mol, ΔE +48.5 ± 0.8 kcal/mol
3. C/C=C(/C#N)[SiH2]C(C)=O.O; Ea = 62.4 ± 0.7 kcal/mol, ΔE +9.1 ± 0.7 kcal/mol  (loss of water)
4. CCC1([SiH2]C(C)=O)NC1=O; Ea = 64.7 ± 0.7 kcal/mol, ΔE +22.4 ± 0.7 kcal/mol
5. C/C=C/[SiH2]C(C)=O.N=C=O; Ea = 67.6 ± 0.7 kcal/mol, ΔE +6.4 ± 0.7 kcal/mol  (loss of isocyanic acid)
6. C/C=C\[SiH2]C(C)=O.N#CO; Ea = 100.4 ± 0.7 kcal/mol, ΔE +32.2 ± 0.7 kcal/mol

From C/C=C/C(C)=C(/C)N
1. CC/C=C(/C)C(C)=N; Ea = 31.4 ± 0.6 kcal/mol, ΔE 0.0 ± 0.6 kcal/mol  ([1,5] hydrogen shift)